Loss of ethanol, calculated (gas phase, electronic energies; products apart; closed-shell steps only)

reaction energy in kJ/mol
- CCOC(O)/C=C(\CC)OC → CC/C(=C\C=O)OC.CCO: 32 ± 2
- CCOC/C=C(/CC)C(C)F → C=C/C(CC)=C(\C)F.CCO: 36 ± 3
- CCOC/C=C(/CC)C(C)F → C=C/C(CC)=C(/C)F.CCO: 37 ± 3
- C=CN(CS)C(S)OCC → C=CN(C=S)CS.CCO: 4 ± 3
- CCOC1(Cl)CC1 → CCO.ClC1=CC1: 194 ± 2
- CCO[C@H](CC)[C@H](C)F → CC/C=C(/C)F.CCO: 66 ± 3
- C=C(CCCO)OCC → C=C=CCCO.CCO: 143 ± 2
- C=C=C(C)C(=O)OCC → C#CC(C)=C=O.CCO: 184 ± 2
- CCOC(O)/N=C/CN → CCO.NC/C=N/C=O: 45 ± 3
- CCO/C(O)=C(\F)Br → CCO.O=C=C(F)Br: 113 ± 2